Loss of propene, calculated (gas phase, electronic energies; products apart; closed-shell steps only)

reaction energy in eV
CCCN=C=C(CC)SC → C=CC.CCC(C#N)SC: -0.19 ± 0.03
COC(=C=O)N(C)C(C)C → C/N=C(\C=O)OC.C=CC: -0.13 ± 0.03
CC(C)OC(=O)C1CCCN1 → C=CC.O=C(O)C1CCCN1: +0.84 ± 0.03
C=C(N)N(C)C(C)C → C/N=C(\C)N.C=CC: +0.47 ± 0.02
CCCC=C=C(C)O → C#CC(C)O.C=CC: +1.29 ± 0.01
C=CCC(CCC#N)(OC)OC → C=CC.COC(=CCC#N)OC: +1.05 ± 0.04